Addition, calculated (gas phase, no zero-point energy; relative to separate molecules; closed-shell steps only; ±0.8 kcal/mol)

reaction energy, barrier in kcal/mol
CCCC(=O)OC.NN → CCCC(O)(NN)OC: +0.4, 37.0
C=CNCNO.CC(Cl)C(=O)Br → C[C@@H](Cl)[C@@H](Br)OC/C=N/CNO: -1.4, 49.0
COC(=O)CCF.c1c[nH]cn1 → COC(O)(CCF)n1ccnc1: +3.7, 52.2
C1S[C@@H]2O[C@H]12.O=C/N=C/CCl → ClCC/N=C\O[C@@H]1S[C@@H]2O[C@H]12: -8.6, 56.7
CC(=O)OCC(F)(F)F.Oc1ccccc1 → CC(=O)OC(C(F)(F)F)C1(O)C=CCC=C1: +14.7, 71.1
COC(=O)CCF.c1cc[nH]c1 → COC(O)(CCF)c1cc[nH]c1: +1.1, 74.3